Computed reactions, easiest found (electronic energies, gas phase; relative to the pair in contact; products in contact)

C=[N+]([O-])[O-].OCF
* C[N+](=O)[O-].[O-]CF, Ea = 11.0 ± 0.5 kcal/mol; reaction energy 6.3 ± 0.5 kcal/mol  (hydrogen transfer between molecules)
* C=O.[O-]N(O)CF, Ea = 38.1 ± 0.5 kcal/mol; reaction energy 32.1 ± 0.5 kcal/mol
* C=[N+]([O-])OCF.[OH-], Ea = 70.2 ± 0.5 kcal/mol; reaction energy 40.0 ± 0.5 kcal/mol
* O=NO.[CH2-]OCF, Ea = 80.3 ± 2.1 kcal/mol; reaction energy 50.9 ± 0.5 kcal/mol

* * *

C=C=CC(=C)C.C=[N+]([O-])[O-]
* C=C=[C-]C(=C)C.C[N+](=O)[O-], Ea = 23.0 ± 0.7 kcal/mol; reaction energy 15.7 ± 0.7 kcal/mol  (hydrogen transfer between molecules)
* C#C[CH2-].C=C(C)O[N+](=C)[O-], Ea = 68.1 ± 0.7 kcal/mol; reaction energy 47.2 ± 0.7 kcal/mol  (substitution at carbon)